[1,4] hydrogen shift, calculated (electronic energies, gas phase; closed-shell steps only)

(barrier; kcal/mol)
COc1ccn(N)c1C | COC1=C(C)[N+]([NH-])=CC1 | 95.3 ± 0.6
C=C(C(=O)CC)N(C)O | CCC(=O)/C(C)=[N+](/C)[O-] | 66.5 ± 0.7
C=C(SC)C(=C)[SiH](C)O | C=C(/C(C)=[S+]/C)[Si-](C)O | 56.0 ± 0.7
C=C(NO)C(F)(Br)CC | CCC(F)(Br)/C(C)=[NH+]/[O-] | 32.4 ± 0.7
C=C(O)/N=C/C1(C)[BH2-][SH+]1 | C=C(O)/[NH+]=C/C1(C)[BH2-]S1 | 5.8 ± 0.7
C=C=C1NCCN1C | C=C[C-]1NCC=[N+]1C | 72.1 ± 0.6
C/C=C1\OPOC1=C=S | C/C=c1\op[o+]\c1=C\[S-] | 51.5 ± 0.6
C=CC1=C(C)CBO1 | C=CC1=[O+][BH2-]CC1=C | 87.6 ± 0.6
C/C(=C/C=N)SN | CC(CC=N)=S=N | 48.6 ± 0.5
C=C(SC)C(=C)[SiH](C)O | C=C(/C(C)=[S+]\C)[Si-](C)O | 57.3 ± 0.7
COC([SiH3])C=N | COC([SiH2-])C=[NH2+] | 45.8 ± 0.5
C=C(SC)C(=C)[SiH](C)O | C=[S+][C-](C)C(=C)[SiH](C)O | 74.5 ± 2.1